Calculated reactions, lowest barriers found (gas phase, no zero-point energy; reactants and products apart; from a machine-learned potential, ±0.4 kcal/mol)

# C=C(C)COC.C=[O+][O-]

| product | reaction energy (kcal/mol) | barrier (kcal/mol) |
|---|---|---|
| COCC1(C)CCOO1 | -68.8 | -1.6 |
| COCC1(C)COOC1 | -64.8 | -0.3 |
| C=O.COCC1(C)CO1 | -80.4 | 9.5 |
| C=C(C)C(COO)OC | -51.9 | 26.1 |
| C=C(CCOO)COC | -52.6 | 26.3 |

---

# C=CN(C)C1CCB1C

| product | reaction energy (kcal/mol) | barrier (kcal/mol) |
|---|---|---|
| C=CN(C)/C=C/CBC | -3.0 | 39.4 |
| C=BC(CC)N(C)C=C | 20.8 | 57.0 |